Computed reactions, easiest found (gas phase, electronic energies; reactants and products apart; closed-shell steps only; ±0.7 kcal/mol)

CCC(=C=O)C=C=C=NC
  CN=C=C/C=C1/C(=O)C1C   activation energy 47 kcal/mol; energy change +14 kcal/mol
  C/C=C(\C=O)C=C=C=NC   activation energy 69 kcal/mol; energy change +1 kcal/mol

C#CN1C=CC(C)CC1
  C=C=N/C=C\C(C)C=C   activation energy 61 kcal/mol; energy change +4 kcal/mol
  C#C/N=C/C=C\C.C=C   activation energy 61 kcal/mol; energy change +37 kcal/mol
  C=C=[N+]1[C-]=CC(C)CC1   activation energy 73 kcal/mol; energy change +54 kcal/mol
  C#C/N=C/CC(C)C=C   activation energy 78 kcal/mol; energy change +15 kcal/mol

C=COC(=O)F.CO[Si]1(O)CC1
  C=COC(O)(F)O[Si]1(OC)CC1   activation energy 44 kcal/mol; energy change -2 kcal/mol
  CO[Si]1(OC(C)OC(=O)F)CC1   activation energy 48 kcal/mol; energy change -24 kcal/mol